Lowest calculated barriers found (gas phase, electronic energies; relative to separate molecules; machine-learned potential, ±0.03 eV)

Reactions of C=CC(=C)OC.N#CC1CO1
1. COC1=CCN=C(C2CO2)C1; ΔE -1.23 eV   Ea = 1.13 eV
2. C=C(CCN=C=C1CO1)OC; ΔE 0.96 eV   Ea = 2.23 eV
3. C=CC(C)(N=C=C1CO1)OC; ΔE 1.05 eV   Ea = 2.23 eV
4. CO/C(C)=C/C[C@@H]1O[C@@H]1C#N; ΔE -1.15 eV   Ea = 2.33 eV
5. CO/C(C)=C/C[C@@H]1O[C@H]1C#N; ΔE -1.14 eV   Ea = 2.40 eV
6. C/C=C(\C[C@@H]1O[C@@H]1C#N)OC; ΔE -1.12 eV   Ea = 2.52 eV
7. C/C=C(\C[C@@H]1O[C@H]1C#N)OC; ΔE -1.11 eV   Ea = 2.56 eV
8. C=C=C(C/N=C/C1CO1)OC; ΔE 0.70 eV   Ea = 2.65 eV

Reactions of C=CN(C)C.Clc1ccc(C2CO2)cc1
1. CN(C)[C@@H]1C[C@H]2C=C(Cl)[C@@H]1C=C2[C@H]1CO1; ΔE 0.25 eV   Ea = 1.50 eV
2. CN(C)[C@@H]1C[C@]2([C@@H]3CO3)C=C[C@@]1(Cl)C=C2; ΔE 0.40 eV   Ea = 1.63 eV

Reactions of C=CN(C)C.CC(=O)C1CO1
1. C=C(O[C@@H](C)N(C)C)[C@@H]1CO1; ΔE -0.17 eV   Ea = 1.27 eV
2. C=C[N+](C)(C)C(C[O-])C(C)=O; ΔE 0.81 eV   Ea = 2.05 eV